Calculated reaction energies (gas phase, no zero-point energy; reactants and products apart; closed-shell steps only; from a machine-learned potential, ±0.6 kcal/mol)

Reactions of OCCOC(=S)COC(F)(F)F

| product | reaction energy (kcal/mol) |
|---|---|
| FC(F)(F)OCC1(S)OCCO1 | -1 |
| C=CO.O=C(S)COC(F)(F)F | 10 |
| OCCO/C(S)=C\OC(F)(F)F | 17 |
| FC(F)(F)OC=C=S.OCCO | 42 |
| C=COC(=S)COC(F)(F)F.O | 15 |
| C=O.COC(=S)COC(F)(F)F | 22 |

---

Reactions of BC1CC1.NC1COC1=S

| product | reaction energy (kcal/mol) |
|---|---|
| N[C@@H]1CO[C@@H]1SBC1CC1 | -36 |
| NC(C=S)COBC1CC1 | -57 |
| BOCC(N)C(=S)C1CC1 | -52 |
| NC1COBCCCC1=S | -76 |
| C=[O+][BH2-]C1CC1.NC=C=S | 24 |

---

Reactions of CC(=S)OCCc1ccccc1

| product | reaction energy (kcal/mol) |
|---|---|
| C=C1OCC[C@@H]2C=CC=C[C@H]2S1 | 40 |
| C=C=S.OCCc1ccccc1 | 35 |

---

Reactions of OC[SiH3].[SiH4]

| product | reaction energy (kcal/mol) |
|---|---|
| [H][H].[SiH3]CO[SiH3] | -17 |

---

Reactions of N#Cc1ccc(N)cc1

| product | reaction energy (kcal/mol) |
|---|---|
| N#CC1=CCC(=N)C=C1 | 30 |
| N#CC1=C[C@@H]2N[C@@H]2C=C1 | 49 |

---

Reactions of O=C(O)CC(=S)OCF

| product | reaction energy (kcal/mol) |
|---|---|
| C=C(S)OCF.O=C=O | 7 |
| O=C(O)/C=C(\S)OCF | 5 |
| CC(=S)OCF.O=C=O | -8 |
| O=C(O)CC=S.O=CF | 9 |
| OC1(O)CC(=S)OC1F | 5 |

---

Reactions of BC.CC(C)(C)CO

| product | reaction energy (kcal/mol) |
|---|---|
| CBCC(C)(C)CO.[H][H] | 3 |
| BCC(C)(C)CO.C | 0 |
| BCCC(C)(C)C.O | -10 |

---

Reactions of CC(=O)NCOC(C)=S

| product | reaction energy (kcal/mol) |
|---|---|
| C=NC(C)=O.CC(=O)S | 26 |
| CC(=O)NC=O.CC=S | 14 |
| C=C(O)NCOC(C)=S | 26 |
| C=C=S.CC(=O)NCO | 34 |
| C=C1OCNC(C)OS1 | 40 |
| C.CC(=S)OCN=C=O | 20 |